Substitution at oxygen: 12 computed examples (electronic energies, gas phase; relative to separate molecules; products apart, ions in contact; closed-shell steps only; from a machine-learned potential)

(barrier, reaction energy; kcal/mol)
C#[N+][O-].S=C=NCc1cccs1 → C#N.O=S1C=CC=C1CN=C=S: 50.6 ± 0.9, -12.1 ± 0.8
C#[N+][O-].CC(=O)NCN=C=S → C#N.CC(=O)NCN=C=S=O: 54.5 ± 0.8, -5.6 ± 0.8
C#[N+][O-].CSCN=C=S → C#N.CS(=O)CN=C=S: 46.0 ± 0.6, -34.6 ± 0.6
C=[N+](C)[O-].O=C(O)CCN=C=S → C=NC.O=C(O)CCN([O-])C#[S+]: 63.0 ± 0.8, 40.2 ± 0.9
C=[N+](C)[O-].O=CCN=C=S → C=NC.O=CCN=C=S=O: 55.9 ± 0.7, 13.2 ± 0.7
C=[N+](C)[O-].CC(=O)CN=C=S → C=NC.CC(=O)CN=C=S=O: 56.5 ± 0.8, 12.8 ± 0.8
C#[N+][O-].CC(=O)NCN=C=S → C#N.CC(=O)[NH+]([O-])CN=C=S: 56.0 ± 0.8, 18.0 ± 0.8
C=[N+](C)[O-].FC(F)(F)CN=C=S → C=NC.[O-]N(C#[S+])CC(F)(F)F: 65.2 ± 0.8, 44.0 ± 0.9
CN=C=S.O=[N+]([O-])O → C[N+](O)=C=S.O=N[O-]: 57.8 ± 2.1, 54.8 ± 2.1
C=[N+](C)[O-].O=C(O)CCN=C=S → C=NC.O=S=C=NCCC(=O)O: 55.8 ± 0.9, 11.7 ± 0.8
C#[N+][O-].S=C=NCc1cccs1 → C#N.O=S=C=NCc1cccs1: 55.2 ± 0.9, -8.2 ± 0.8
C#[N+][O-].FC(F)(F)OCN=C=S → C#N.[O-][O+](CN=C=S)C(F)(F)F: 70.8 ± 0.8, 64.6 ± 0.8